Calculated reactions (gas phase, electronic energies; closed-shell steps only; ±3 kJ/mol)

O=[N+]([O-])C1C=CC([OH:2])=[NH+:1]1>>O=[N+]([O-])C1C=CC(=[O:2])[NH2+:1]1
broken O2–H3; formed N1–H3
energy change 36 kJ/mol, activation energy 246 kJ/mol

O=[N+:5]([O-])[CH:3]1[NH+]=C([OH:4])[CH:2]=[CH:1]1>>O=[N+:5]([O-])[CH:1]1[CH2:2]C(=[O:4])[NH+]=[CH:3]1
broken C3–N5, O4–H6; formed C1–N5, C2–H6
energy change 33 kJ/mol, activation energy 371 kJ/mol